Addition: 25 computed examples (gas phase, no zero-point energy; relative to separate molecules; closed-shell steps only; from a machine-learned potential)

(barrier, reaction energy; kJ/mol)
C=C/C=C/c1ccc(C(F)(F)F)cc1.[SiH4] → C/C=C\C([SiH3])c1ccc(C(F)(F)F)cc1: 132 ± 4, -101 ± 4
C/C(Cl)=C\SS.C=C1CSC1N → C[C@H](Cl)[C@@H](CC1=CS[C@H]1N)SS: 166 ± 4, -103 ± 4
C=C(C)N.C=CC(=C)C → C=C(C)CCCC(C)=N: 118 ± 3, -95 ± 3
C1=CCC=C1.C=C/C=C/Br → C=C/C(=C/Br)C1C=CCC1: 184 ± 3, -82 ± 3
C/C=C\C(F)F.Cl → CCC(Cl)C(F)F: 186 ± 2, -81 ± 2
C#N.C=C(C)N → C=NCC(=C)N: 193 ± 2, -4 ± 2
BC.C=C/C=C/COC → CBCC/C=C/COC: -15 ± 3, -124 ± 3
BC.C#C/C=C/C=C → C=C/C=C/C=C/BC: 10 ± 2, -226 ± 2
C/C=C/C(C)=O.C=CC(=C)C → C=C[C@H](C(C)=O)[C@H](C)C(=C)C: 153 ± 2, -71 ± 2
C/C=C\C=O.Nc1ccccc1 → CC[C@H](C=O)[C@H]1C=CC=CC1=N: 175 ± 4, 21 ± 4
C=C/C=C/C1CC1.C=P → C=C=CC(PC)C1CC1: 118 ± 3, -53 ± 3
C=C/C=C\F.F → FC/C=C\CF: 257 ± 2, -22 ± 2
C/C=C/S(C)(=O)=O.S → CC(S)CS(C)(=O)=O: 209 ± 2, -85 ± 2
C=C/C=C\CN.O=CO → NCC/C=C\CC(=O)O: 182 ± 3, -112 ± 3
C/C=C/c1ccc(C(F)(F)F)cc1.C=P → C=PC(C)/C=C1/C=CC(C(F)(F)F)=CC1: 167 ± 5, 15 ± 4
C[C@@H]1C[C@@H](N)C1.FC1C=CN1 → C[C@@H]1C[C@@H](N[C@H]2C[C@@H](F)N2)C1: 162 ± 3, -137 ± 3
C/C=C/C1CCC1.C=P → CC(C=C1CCC1)CP: 88 ± 3, -102 ± 3
C=C/C=C/C1CC1.O → C=CC(O)CC1CC1: 256 ± 1, -31 ± 1
C=C/C=C/N.c1cc[nH]c1 → C=C(/C=C/N)C1C=CCN1: 271 ± 3, 17 ± 3
C=C(C)F.c1ccncc1 → C=C(F)CC1C=NC=CC1: 222 ± 3, 44 ± 3
C/C=C/OC(F)(F)F.c1c[nH]cn1 → C=CC(OC(F)(F)F)C1NC=CN1: 187 ± 4, 46 ± 4
C1=CCC=C1.C=C/C=C\C(F)F → CC(/C=C\C(F)F)C1C=CC=C1: 122 ± 4, -87 ± 4
C=C/C=C/C(F)F.CO → C=CCC(OC)C(F)F: 233 ± 3, -50 ± 3
C/C=C(/Br)NC.C=CC#CC=O → C=CC#C[C@H](O)[C@@H](C)/C(Br)=N/C: 51 ± 4, -120 ± 4
C=C(C)c1ccncc1.S → C/C(CS)=C1/C=CN=CC1: 252 ± 3, 43 ± 3